Partners for CC#CCC(=O)OC(C)=O: lowest computed barriers found (electronic energies, gas phase; relative to separate molecules; closed-shell steps only; ±3 kJ/mol)

barrier and reaction energy in kJ/mol
formic acid → CC#CCC(O)(OC=O)OC(C)=O   48   -21
formonitrile oxide → CC(=O)OC(=O)Cc1cnoc1C   60   -332
hydroxyborane → CC(=O)OC(=O)C/C=C(\C)BO   76   -194
1,3-butadiene → C=CC(C)C(C)=C=CC(=O)OC(C)=O   132   -101
hydrogen cyanide → CC(=O)OC(=O)C=C=C(C)C=N   143   -52
hydrogen chloride → C/C=C1\CC(=O)OC(C)(Cl)O1   156   -101
furan → CC(=O)OC(=O)C=C=C(C)C1C=COC1   181   -30
hydrogen peroxide → C/C=C(\CC(=O)OC(C)=O)OO   215   -125